Computed barriers for different R in [R]CN(C)[N+](=O)[O-] (gas phase, electronic energies; products apart; lowest routes found; ±0.6 kcal/mol)

R = dihydroxyboryl: CN(CB(O)O)[N+](=O)[O-] → C=NCB(O)O.O=NO

| R | barrier relative to R = H (kcal/mol) | reaction energy (kcal/mol) |
|---|---|---|
| H | 0.0 | 5.0 |
| fluoromethyl | 1.6 | 4.8 |
| allyl | 1.0 | 5.3 |
| 2-furyl | 0.7 | 6.0 |
| acetyl | 1.4 | 6.0 |
| ethynyl | -1.4 | 3.8 |
| mercapto | 0.3 | 7.2 |
| phenyl | 0.3 | 6.2 |
| 4-pyridyl | -0.4 | 4.9 |
| propargyl | 0.3 | 5.0 |
| carboxy | 1.0 | 5.4 |
| acetamido | 1.6 | 8.0 |
| fluoro | -1.0 | 3.5 |
| 4-methylphenyl | 1.4 | 6.4 |
| 2-oxopropyl | -0.5 | 4.4 |
| dihydroxyboryl | -0.4 | 3.7 |
| amino | 0.3 | 6.7 |
| silyl | 1.7 | 4.6 |
| hydroxymethyl | -0.3 | 4.2 |
| propynyl | -1.3 | 4.4 |
| isopropenyl | 1.1 | 5.8 |
| trimethylsilyl | -3.1 | 3.9 |
| 4-chlorophenyl | -0.3 | 5.7 |
| methylsulfinyl | 0.9 | 3.4 |
| 2-thienyl | 0.7 | 6.0 |
| 2-hydroxyethyl | 2.3 | 4.7 |
| cyclobutyl | -0.4 | 5.0 |
| formyl | 0.8 | 5.2 |
(R = H: 51.9 kcal/mol)